Computed reactions, easiest found (electronic energies, gas phase; reactants and products apart; closed-shell steps only; machine-learned potential)

reaction, barrier, reaction energy (kJ/mol)
F[C@@H](Cl)[C@@H]1N=C(Cl)CO1 -> F[C@@H]1OCC(Cl)=N[C@H]1Cl | 272 ± 3 | -2 ± 3
F[C@@H](Cl)[C@@H]1N=C(Cl)CO1 -> OC/C(Cl)=N\C=C(\F)Cl | 292 ± 3 | 80 ± 3
F[C@@H](Cl)[C@@H]1N=C(Cl)CO1 -> O=C[C@H](Cl)/N=C\[C@@H](F)Cl | 296 ± 3 | 64 ± 3
F[C@@H](Cl)[C@@H]1N=C(Cl)CO1 -> O=C[C@@H](Cl)/N=C/[C@@H](F)Cl | 298 ± 3 | 49 ± 3
F[C@@H](Cl)[C@@H]1N=C(Cl)CO1 -> Clc1cocn1.FCCl | 308 ± 3 | 42 ± 3
F[C@@H](Cl)[C@@H]1N=C(Cl)CO1 -> Cl/C=C1\N=C(Cl)CO1.F | 309 ± 3 | 47 ± 3
F[C@@H](Cl)[C@@H]1N=C(Cl)CO1 -> F[C@@H]1N=C(Cl)CO[C@@H]1Cl | 316 ± 3 | -5 ± 3
F[C@@H](Cl)[C@@H]1N=C(Cl)CO1 -> FCC1(Cl)N=C(Cl)CO1 | 324 ± 3 | -11 ± 3
C=CNCF.CN([SiH2-])C=[NH2+] -> C[N+]1([SiH2-])CC(NCF)C1N | 239 ± 3 | 1 ± 3
C=CNCF.CN([SiH2-])C=[NH2+] -> [NH2+]=CN([SiH2-])CCCNCF | 359 ± 3 | -102 ± 3
CC#C/C(C#N)=N\O -> Cc1conc1C#N | 287 ± 2 | -179 ± 2
CC#C/C(C#N)=N\O -> C=C=C1C(=N)/C1=N/O | 320 ± 3 | 229 ± 2
C#CCC(=S)OC(C)(C)CC -> C#CCC(=O)S.CC=C(C)C | 150 ± 3 | 49 ± 3
C#CCC(=S)OC(C)(C)CC -> CCC(C)(C)Oc1cccs1 | 223 ± 3 | -154 ± 3
C#CCC(=S)OC(C)(C)CC -> C#CC=C=S.CCC(C)(C)O | 294 ± 3 | 120 ± 3
C#CCC(=S)OC(C)(C)CC -> C=C=CC(=S)OC(C)(C)CC | 327 ± 9 | -14 ± 3
CSC1=C(C)OCC1=O -> CS/C(C(C)=O)=C1/CO1 | 223 ± 3 | 169 ± 3
CSC1=C(C)OCC1=O -> CSc1c(O)coc1C | 311 ± 3 | 24 ± 3
CSC1=C(C)OCC1=O -> C=C1[OH+]CC([O-])=C1SC | 352 ± 3 | 278 ± 3
CSC1=C(C)OCC1=O -> C=C1OCC(O)=C1SC | 428 ± 3 | 63 ± 3
C=C=NCF.NN1CC1C=S -> C=C(/N=C\F)[C@@H](S)[C@H]1CN1N | 113 ± 3 | -140 ± 3